Isomers by computed energy, kcal/mol (gas phase, electronic energies; best shapes found; from a machine-learned potential, ±0.7 kcal/mol)

Cc1ccc(/C=N\N)cc1  0
CC1=CC/C(=C\N=N)C=C1  31
CC1=C[C@H]2[C@@H](C=C1)[C@@H]2N=N  39
Cc1ccc([C]NN)cc1  39